Computed reactions, easiest found (gas phase, electronic energies; relative to separate molecules; products apart, ions in contact; closed-shell steps only; from a machine-learned potential)

Reactions of C/C=C(\S)C(C)C(C)(C)C=O
- C[C@H]1C(=S)[C@H](C)OCC1(C)C: Ea = 52.5 ± 0.8 kcal/mol, ΔE = -6.1 ± 0.8 kcal/mol
- C[C@H]1S[C@@H]1[C@H](C)C(C)(C)C=O: Ea = 55.1 ± 2.1 kcal/mol, ΔE = -3.4 ± 0.8 kcal/mol
- C/C=C(\SC=O)C(C)C(C)C: Ea = 67.0 ± 0.8 kcal/mol, ΔE = -4.5 ± 0.8 kcal/mol
- CC1=C(S)C(C)OCC1(C)C: Ea = 70.9 ± 0.8 kcal/mol, ΔE = -6.2 ± 0.8 kcal/mol
- CC=C=S.CCC(C)(C)C=O: Ea = 73.3 ± 0.8 kcal/mol, ΔE = 24.3 ± 0.8 kcal/mol


Reactions of COC1=CCC1(O)C#N
- C=C/C(OC)=C(/O)C#N: Ea = 30.4 ± 0.6 kcal/mol, ΔE = -9.2 ± 0.6 kcal/mol  (ring opening)
- C=C/C(OC)=C(\O)C#N: Ea = 42.4 ± 0.7 kcal/mol, ΔE = -5.1 ± 0.6 kcal/mol  (ring opening)
- COC1=CCC1=O.[C-]#[NH+]: Ea = 59.3 ± 0.6 kcal/mol, ΔE = 27.2 ± 0.6 kcal/mol
- CO[C@]12CC[C@@]1(C#N)O2: Ea = 62.1 ± 0.6 kcal/mol, ΔE = 9.7 ± 0.6 kcal/mol
- CO/C=C/CC(=O)C#N: Ea = 79.6 ± 0.7 kcal/mol, ΔE = -10.7 ± 0.6 kcal/mol
- COC1=CC=C1C#N.O: Ea = 89.6 ± 0.6 kcal/mol, ΔE = 42.7 ± 0.6 kcal/mol  (loss of water)


Reactions of C[C@@H]1[C@@H](Br)O[C@H]1N(C)C
- CC(C=O)C=[N+](C)C.[Br-]: Ea = 12.7 ± 0.6 kcal/mol, ΔE = 3.0 ± 0.7 kcal/mol  (loss of bromide)
- C/C=C/Br.CN(C)C=O: Ea = 55.1 ± 0.7 kcal/mol, ΔE = -3.7 ± 0.6 kcal/mol  (retro-[2+2] cycloaddition)


Reactions of C#CC(N)(N)S.NBC#CF
- C#CC(N)(N)S/C(F)=C\BN: Ea = 40.8 ± 2.2 kcal/mol, ΔE = -46.3 ± 0.8 kcal/mol  (addition)


Reactions of C#COCOC(O)ONC
- C=C=O.C=O.CNOC=O: Ea = 24.7 ± 0.7 kcal/mol, ΔE = -14.8 ± 0.7 kcal/mol
- C#COCO.CNOC=O: Ea = 40.3 ± 0.7 kcal/mol, ΔE = 3.2 ± 0.7 kcal/mol
- C#COCOC(O)O.C=N: Ea = 61.9 ± 0.7 kcal/mol, ΔE = -16.8 ± 0.7 kcal/mol


Reactions of C=C1N(CF)C(=N)C1(Cl)Cl
- N=C1C/C(=N\CF)C1(Cl)Cl: Ea = 75.1 ± 0.7 kcal/mol, ΔE = 4.7 ± 0.7 kcal/mol  ([1,3] shift of a group)
- C=C(NCF)C(Cl)(Cl)C#N: Ea = 78.8 ± 2.1 kcal/mol, ΔE = -5.1 ± 0.7 kcal/mol
- C=C=C(Cl)Cl.N=C=NCF: Ea = 82.0 ± 0.8 kcal/mol, ΔE = 36.1 ± 0.7 kcal/mol  (retro-[2+2] cycloaddition)
- C=NC(=N)C(Cl)(Cl)C(=C)F: Ea = 83.2 ± 0.7 kcal/mol, ΔE = 6.6 ± 0.7 kcal/mol
- C=C(C(Cl)Cl)N(C#N)CF: Ea = 84.5 ± 0.8 kcal/mol, ΔE = -3.0 ± 0.7 kcal/mol
- C#CC(Cl)(Cl)C(=N)NCF: Ea = 98.7 ± 0.8 kcal/mol, ΔE = 16.1 ± 0.7 kcal/mol


Reactions of CC(O)(S)C#CF
- C/C(O)=C(\S)[C]F: Ea = 38.1 ± 0.5 kcal/mol, ΔE = -0.1 ± 0.5 kcal/mol  ([1,2] shift of a group)
- CC(=S)C#CF.O: Ea = 41.0 ± 0.5 kcal/mol, ΔE = 8.1 ± 0.5 kcal/mol  (loss of water)
- CC(O)=C=C(F)S: Ea = 42.8 ± 0.5 kcal/mol, ΔE = -19.7 ± 0.5 kcal/mol  ([1,3] shift of a group)
- CC(=O)C#CF.S: Ea = 46.6 ± 0.5 kcal/mol, ΔE = 7.1 ± 0.5 kcal/mol  (loss of hydrogen sulfide)
- CC(S)=C=C(O)F: Ea = 51.1 ± 0.5 kcal/mol, ΔE = -21.1 ± 0.5 kcal/mol  ([1,3] shift of a group)
- C=C(S)C#CF.O: Ea = 71.1 ± 0.5 kcal/mol, ΔE = 12.5 ± 0.5 kcal/mol  (loss of water)


Reactions of CC(Cl)(CN)C(=O)CSN
- CC(Cl)(CN)C(=O)C=S.N: Ea = 46.3 ± 0.7 kcal/mol, ΔE = 14.8 ± 0.7 kcal/mol  (loss of ammonia)
- C=C(CN)C(=O)CSN.Cl: Ea = 55.2 ± 0.7 kcal/mol, ΔE = 18.9 ± 0.7 kcal/mol  (loss of hydrogen chloride)
- C/C(=C\N)C(=O)CSN.Cl: Ea = 56.1 ± 0.7 kcal/mol, ΔE = 7.4 ± 0.7 kcal/mol  (loss of hydrogen chloride)


Reactions of FC1=C2CC(CS)(C1)OCS2
- C=O.F[C@]12C[C@@]1(CS)CC2=S: Ea = 40.1 ± 0.8 kcal/mol, ΔE = 24.8 ± 0.8 kcal/mol  (loss of formaldehyde)


Reactions of CSC12CC=C(OC1)C(=N)S2
- C=CC1=C([NH-])S/C(=[S+]\C)CO1: Ea = 20.9 ± 0.8 kcal/mol, ΔE = -8.1 ± 2.2 kcal/mol  (ring opening)
- CSC1(SC#N)CC=COC1: Ea = 50.7 ± 2.2 kcal/mol, ΔE = -56.8 ± 0.8 kcal/mol


Reactions of C[BH2-][SH+]CCC#N
- CBSCCC#N.[H][H]: Ea = 21.9 ± 0.5 kcal/mol, ΔE = -6.7 ± 0.5 kcal/mol  (loss of hydrogen)
- BSCCC#N.C: Ea = 28.6 ± 0.5 kcal/mol, ΔE = -11.4 ± 0.5 kcal/mol  (loss of methane)
- C=CC#N.CBS.[H][H]: Ea = 46.6 ± 0.5 kcal/mol, ΔE = 15.6 ± 0.5 kcal/mol
- C[BH2-][S+]1CCC1=N: Ea = 49.7 ± 0.5 kcal/mol, ΔE = 9.9 ± 0.5 kcal/mol


Reactions of CC(F)(F)CN.N#COc1ncon1
- CC(F)(F)CNc1ncon1.N=C=O: Ea = 25.0 ± 1.0 kcal/mol, ΔE = -42.3 ± 1.0 kcal/mol
- CC(F)(F)CNC1NC(OC#N)=NO1: Ea = 43.0 ± 1.0 kcal/mol, ΔE = 1.1 ± 1.0 kcal/mol  (addition)